Isomers by computed energy, kJ/mol (gas phase, electronic energies; best shapes found; from a machine-learned potential)

isomer,energy
CC(=O)OCCCO,0
C[C@]1(O)OCC[C@H]1O,18 ± 1
C[C@]1(O)OCC[C@@H]1O,22 ± 1
CC(=O)C(O)CCO,35 ± 1
C=C(O)OCCCO,112 ± 1

---

isomer,energy
CC1(C)OCC[Si](C)(C)O1,0
CC(=O)OCC[Si](C)(C)C,64 ± 3
C=C(O)OCC[Si](C)(C)C,178 ± 3

---

isomer,energy
C=C(C=N)[Si]1(O)CO1,0
C=C1CN[Si]1(O)C=O,4 ± 2
C=CCN[Si](=O)C=O,53 ± 2
C=C1C[NH2+][Si]1([O-])C=O,72 ± 2
C[C@]12CN1[Si@]2(O)C=O,146 ± 2

---

isomer,energy
CC(=O)P(C)C(N)=O,0
C=C(O)P(C)C(N)=O,44 ± 2
CC(=O)P(C)C(=N)O,65 ± 2
CC(=O)[PH+](C)C(=N)[O-],153 ± 2

---

isomer,energy
C=PCNC(=O)CCCl,0
ClCCC1=NCPCO1,18 ± 3
C=PC/N=C(\O)CCCl,54 ± 3
ClC/C=C1/NCPCO1,74 ± 3
O=CPC/N=C/CCCl,84 ± 3
C=NC(CCCl)OC=P,139 ± 3

---

isomer,energy
[NH+]#CC1CC=CCC1,0
[NH+]#CC1C=CCCC1,2 ± 2
N#CC1CC[CH+]CC1,83 ± 2
C=CC(C#N)CC[CH2+],218 ± 2

---

isomer,energy
C=C1CC(=O)B(C)N1,0
CB1NC(C)=CC1=O,2 ± 2
CB1N=C(C)CC1=O,75 ± 2
CB1N=C(C)C=C1O,110 ± 2
C=C=NB(C)C(C)=O,120 ± 2
C=C1CC(=[OH+])[B-](C)=N1,187 ± 2
C=C([O-])B(C)[N+]#CC,324 ± 9

---

isomer,energy
CC1=C(C(F)Cl)P(C)SN1,0
CP1C=C(Cl)C(C)(F)NS1,0
CP1SNC(C)(F)/C1=C\Cl,7 ± 3
C=P/C(=C/Cl)C(C)(F)NS,151 ± 3

---

isomer,energy
CSC(F)C(=O)Cl,0
O[C@]1(Cl)CS[C@@H]1F,29 ± 2
O[C@]1(CCl)S[C@@H]1F,44 ± 2

---

isomer,energy
CC1=C(N)C(C)NC1=S,0
C[C@H]1C(=N)[C@@H](C)NC1=S,25 ± 3
CCNC(=S)C(C)C#N,52 ± 3
C[C@H]1C(=N)[C@@H](C)N=C1S,71 ± 3
C=CC(=N)C(C)C(N)=S,85 ± 3
CC(=N)C(=N)C(C)C=S,138 ± 3
C=CC(=N)C(C)C(=N)S,142 ± 3
C[C@H]1C(=[NH2+])[C@@H](C)N=C1[S-],187 ± 3